Calculated start, saddle point and product (gas phase, electronic energies; ±0.8 kcal/mol)

C=C=CCS[C@@H]1C[C@@]1(O)SN → C=CC=C.NSC1(O)CC1=S (loss of butadiene)

Reactant (Å):
C 0.3 2.8 -1.6
C -0.8 2.1 -1.6
C -1.9 1.4 -1.5
C -2.3 0.8 -0.1
S -2.2 -1.0 -0.1
C -0.4 -1.1 -0.3
C 0.3 -2.3 0.3
C 0.5 -0.9 0.9
O -0.1 -0.7 2.2
S 2.0 -0.0 0.7
N 3.1 -1.0 1.5
H 1.3 2.3 -1.8
H 0.3 3.9 -1.5
H -2.5 1.1 -2.3
H -3.4 1.0 0.0
H -1.7 1.2 0.7
H -0.0 -0.7 -1.2
H 1.2 -2.7 -0.2
H -0.3 -3.0 0.9
H -1.1 -0.8 2.0
H 3.4 -0.6 2.3
H 3.8 -1.3 0.9

Transition state (Å), 47.4 kcal/mol above it:
C 0.6 1.7 -2.1
C -0.5 1.1 -1.6
C -1.9 1.2 -1.7
C -2.6 1.3 -0.4
S -2.3 -0.7 0.4
C -0.7 -0.8 0.3
C 0.3 -2.0 0.1
C 0.4 -1.0 1.3
O 0.1 -1.4 2.5
S 1.7 0.2 1.2
N 3.1 -0.7 1.6
H 1.6 1.3 -1.8
H 0.5 2.6 -2.6
H -2.4 0.9 -2.5
H -3.7 1.4 -0.4
H -2.1 1.9 0.4
H -0.3 0.2 -0.8
H 1.0 -2.0 -0.6
H -0.1 -3.0 0.4
H -0.4 -0.8 3.0
H 3.4 -0.5 2.5
H 3.8 -0.7 0.9

Product (Å), at 16.1 kcal/mol:
C 0.7 0.5 -2.4
C -0.2 1.2 -1.6
C -1.5 1.6 -2.2
C -2.4 2.2 -1.4
S -2.5 -0.6 1.1
C -1.0 -1.1 1.1
C 0.0 -1.9 0.6
C 0.2 -1.2 1.9
O 0.2 -2.0 3.0
S 1.2 0.3 1.9
N 2.7 -0.4 1.7
H 1.7 0.2 -2.0
H 0.6 0.3 -3.4
H -1.7 1.4 -3.2
H -3.3 2.5 -1.8
H -2.2 2.4 -0.4
H 0.0 1.4 -0.6
H 0.6 -1.6 -0.3
H -0.1 -3.0 0.7
H -0.1 -1.5 3.8
H 3.3 -0.3 2.5
H 3.2 0.0 0.9

Changing bonds at start, saddle and product (Å; atoms numbered as listed): C4–S5 1.82, 2.21, 3.74; C6–H17 1.08, 1.52, 3.20; C2–H17 2.94, 1.23, 1.08